Calculated relative energies of isomers, kcal/mol (electronic energies, gas phase; best shapes found)

CC(C)(F)CN=N < CC(C)(CF)N=N < CC1(CF)CN1N
0.0, 2.8 ± 0.5, 20.4 ± 0.5

---

C=C1CCC(C)(C)O1 < C=C(C)CCC(C)=O < C=C(C)CCC(=C)O < C=C=CCC(C)(C)O < C#CCCC(C)(C)O < CC1(C)O[C@@]2(C)C[C@@H]12
0.0, 2.4 ± 0.3, 13.8 ± 0.3, 27.0 ± 0.3, 28.8 ± 0.3, 31.1 ± 0.3

---

CC(C)(C=O)C(=N)C(=N)N < CC1(C)CON=C(N)C1=N < CC1(C)CONC(=N)C1=N < CC1(C)CON=C([NH-])C1=[NH2+] < CC1(C)CONC2(N)N=C12
0.0, 27.5 ± 0.7, 37.3 ± 0.7, 61.6 ± 0.7, 76.1 ± 0.7

---

CCC1(C)CCB(C)C1 < CCC1(C)CCBCC1 < CCCC1(C)CBCC1 < CC[C@@]1(C)CCB[C@@H]1C < C=CBCCC(C)CC
0.0, 9.2 ± 0.6, 12.2 ± 0.6, 13.3 ± 0.6, 28.1 ± 0.6